Computed reactions, easiest found (gas phase, electronic energies; reactants and products apart; closed-shell steps only; ±2 kJ/mol)

Reactant: CCC(CN)OC=O
Product: CC[C@H]1CN[C@H](O)O1
Barrier: 172 kJ/mol
Reaction energy: 20 kJ/mol

Reactant: CCC(CN)OC=O
Product: C/C=C\CN.O=CO
Barrier: 211 kJ/mol
Reaction energy: 76 kJ/mol

Reactant: CCC(CN)OC=O
Product: CCC(O)CNC=O
Barrier: 217 kJ/mol
Reaction energy: -20 kJ/mol

Reactant: CCC(CN)OC=O
Product: CC/C=C\N.O=CO
Barrier: 218 kJ/mol
Reaction energy: 54 kJ/mol

Reactant: CCC(CN)OC=O
Product: CCC(O)CN.[C-]#[O+]
Barrier: 296 kJ/mol
Reaction energy: 43 kJ/mol

Reactant: CCC(CN)OC=O
Product: C=C(CC)OC=O.N
Barrier: 305 kJ/mol
Reaction energy: 66 kJ/mol

Reactant: CCC(CN)OC=O
Product: NC[C@H]1CC[C@H](O)O1
Barrier: 363 kJ/mol
Reaction energy: 16 kJ/mol

Reactant: CCC(CN)OC=O
Product: CCC=O.NCC=O
Barrier: 394 kJ/mol
Reaction energy: 108 kJ/mol

Reactant: CCC(CN)OC=O
Product: C=N.CCCOC=O
Barrier: 459 kJ/mol
Reaction energy: 100 kJ/mol

Reactant: CC(C=O)C=O.N=C(N)CCS
Product: C[C@H](C=O)[C@H](O)N/C(N)=C\CS
Barrier: 121 kJ/mol
Reaction energy: -29 kJ/mol

Reactant: CCC(C#N)COC(C)(C)N
Product: CC(C)=N.CCC(C#N)CO
Barrier: 196 kJ/mol
Reaction energy: 58 kJ/mol

Reactant: CCC(C#N)COC(C)(C)N
Product: CCC(C#N)/C=[O+]/[C-](C)C.N
Barrier: 312 kJ/mol
Reaction energy: 274 kJ/mol

Reactant: CCC(C#N)COC(C)(C)N
Product: C/C=C/COC(C)(C)N.[C-]#[NH+]
Barrier: 397 kJ/mol
Reaction energy: 192 kJ/mol

Reactant: CCC(C#N)COC(C)(C)N
Product: C.CCC(C#N)COC(C)=N
Barrier: 430 kJ/mol
Reaction energy: 31 kJ/mol

Reactant: C=C(CC)C(C)SCBC
Product: CB[C@H]1C[C@@H](CC)[C@@H](C)S1
Barrier: 333 kJ/mol
Reaction energy: -76 kJ/mol